Calculated reaction energies (gas phase, electronic energies; products apart; machine-learned potential, ±2 kJ/mol)

product, reaction energy (kJ/mol)

C=NCC(Cl)CO
ClC1CNCOC1	-46
C=NCCC=O.Cl	40
C=NC.O/C=C/Cl	118
C=NC.O/C=C\Cl	99
C=NC/C=C/O.Cl	78
C=NCC(=C)Cl.O	64
C=NC(CO)CCl	5
C=NCCCl.C=O	95